Calculated reaction path (electronic energies, gas phase; machine-learned potential, ±0.8 kcal/mol)

CC(=O)[O+]1[C@H]2CCC[C@H]21 → CC(=O)OC1C[CH+]CC1

20
reactant, positions in Å
C 1.846 0.328 0.572
C 1.687 1.065 -0.770
C 0.376 1.859 -0.641
C -0.427 1.090 0.359
C 0.449 0.189 1.084
O -0.440 -0.404 -0.039
C -1.657 -1.191 0.461
C -1.852 -2.320 -0.471
O -2.199 -0.810 1.422
H 2.365 -0.624 0.499
H 2.375 0.937 1.309
H 2.536 1.707 -0.984
H 1.604 0.345 -1.580
H -0.147 2.015 -1.581
H 0.544 2.841 -0.188
H -1.391 1.391 0.739
H 0.181 -0.230 2.044
H -0.967 -2.955 -0.449
H -2.732 -2.877 -0.169
H -1.963 -1.935 -1.483

20
transition state, 9.6 kcal/mol above the reactant
C 1.774 0.441 0.396
C 1.625 1.284 -0.880
C 0.296 1.987 -0.673
C -0.456 1.283 0.281
C 0.351 0.163 0.849
O -0.211 -0.864 0.006
C -1.414 -1.404 0.479
C -1.762 -2.641 -0.271
O -2.010 -0.872 1.366
H 2.320 -0.485 0.242
H 2.281 1.010 1.176
H 2.446 1.975 -1.042
H 1.528 0.658 -1.766
H -0.180 2.614 -1.419
H 0.392 2.668 0.281
H -1.480 1.495 0.571
H 0.191 -0.061 1.899
H -1.017 -3.406 -0.062
H -2.743 -2.980 0.040
H -1.744 -2.444 -1.341

20
product, 3.8 kcal/mol relative to the reactant
C 1.796 0.480 0.324
C 1.582 1.314 -0.942
C 0.326 1.979 -0.774
C -0.393 1.473 0.367
C 0.372 0.207 0.799
O -0.103 -0.912 0.058
C -1.323 -1.389 0.484
C -1.684 -2.655 -0.213
O -1.956 -0.804 1.317
H 2.345 -0.437 0.140
H 2.335 1.073 1.063
H 2.392 1.873 -1.401
H 1.203 0.630 -1.754
H -0.048 2.751 -1.441
H -0.173 2.286 1.098
H -1.478 1.429 0.299
H 0.280 0.021 1.864
H -0.947 -3.419 0.024
H -2.668 -2.974 0.109
H -1.668 -2.506 -1.290

Changing bonds at start, saddle and product (Å; atoms numbered as listed): C1–H11 1.09, 1.09, 1.09; C5–O6 1.55, 1.44, 1.42; C5–H11 2.08, 2.13, 2.16


FCN1OC1(Cl)N=S → N#SN(CF)C(=O)Cl

10
reactant, positions in Å
F -1.354 -0.037 1.179
C -0.327 0.853 0.991
N 0.359 0.764 -0.269
O -0.640 0.585 -1.414
C 0.261 -0.383 -1.090
Cl 1.592 -0.623 -2.208
N -0.253 -1.684 -0.746
S 0.361 -2.370 0.520
H 0.434 0.687 1.753
H -0.741 1.856 1.057

10
transition state, 18.4 kcal/mol above the reactant
F -1.347 -0.104 1.280
C -0.299 0.769 1.055
N 0.592 0.424 0.004
O -0.698 0.620 -1.507
C 0.135 -0.282 -1.159
Cl 1.512 -0.565 -2.323
N -0.249 -1.703 -0.859
S 0.457 -2.064 0.476
H 0.315 0.807 1.954
H -0.725 1.748 0.849

10
product, -62.6 kcal/mol relative to the reactant
F -1.731 0.499 1.184
C -0.364 0.626 1.071
N 0.128 -0.150 -0.030
O -0.341 1.547 -1.484
C 0.081 0.451 -1.278
Cl 0.753 -0.535 -2.548
N 0.746 -2.867 -0.528
S 0.477 -1.848 0.473
H 0.077 0.251 1.993
H -0.131 1.675 0.915

Changing bonds at start, saddle and product (Å; atoms numbered as listed): N3–O4 1.53, 2.00, 2.28; C5–N7 1.44, 1.50, 3.47; N3–S8 3.23, 2.54, 1.81


CN1C(O)COC(=O)C1(F)F → CNC(F)(F)C(=O)OCC=O

18
reactant, positions in Å
C 2.090 0.345 -0.228
N 0.650 0.349 0.008
C 0.152 -0.797 0.741
O 0.250 -0.581 2.126
C -1.258 -1.144 0.297
O -2.090 0.020 0.217
C -1.613 1.025 -0.537
O -2.247 2.004 -0.773
C -0.164 0.833 -1.021
F -0.196 0.007 -2.137
F 0.308 2.000 -1.469
H 2.579 0.157 0.724
H 2.383 -0.426 -0.944
H 2.403 1.317 -0.595
H 0.779 -1.671 0.550
H -0.153 0.271 2.317
H -1.242 -1.647 -0.668
H -1.717 -1.785 1.040

18
transition state, 45.0 kcal/mol above the reactant
C 2.076 0.232 -0.310
N 0.685 0.371 0.145
C 0.055 -0.847 0.933
O -0.069 -0.219 2.104
C -1.230 -1.287 0.251
O -2.155 -0.199 0.101
C -1.685 0.964 -0.337
O -2.343 1.954 -0.417
C -0.214 0.951 -0.822
F -0.155 0.233 -1.973
F 0.186 2.187 -1.105
H 2.650 -0.139 0.534
H 2.135 -0.466 -1.139
H 2.455 1.202 -0.613
H 0.792 -1.665 0.863
H 0.508 0.744 1.251
H -1.045 -1.745 -0.721
H -1.729 -1.996 0.903

18
product, 13.1 kcal/mol relative to the reactant
C 2.218 0.818 -0.690
N 0.910 0.544 -0.097
C -0.437 -1.518 1.645
O -0.318 -0.574 2.380
C -1.244 -1.500 0.372
O -2.028 -0.327 0.257
C -1.526 0.866 -0.110
O -2.134 1.870 0.095
C -0.187 0.892 -0.889
F -0.278 0.029 -1.948
F -0.077 2.115 -1.462
H 2.981 0.459 -0.007
H 2.307 0.266 -1.623
H 2.380 1.877 -0.889
H 0.055 -2.484 1.856
H 0.813 0.918 0.837
H -0.572 -1.650 -0.473
H -1.954 -2.326 0.395

Bond lengths, start to saddle to product (Å; atoms in order): N2–C3 1.45, 1.58, 3.02; O4–H16 0.96, 1.41, 2.43; N2–H16 2.45, 1.18, 1.01